Hydrogen shift, calculated (gas phase, no zero-point energy; closed-shell steps only; machine-learned potential)

(barrier, reaction energy; kcal/mol)
CCC1(CF)CCNN1>>CCC1(CF)C[CH-]N[NH2+]1  83.3 ± 0.6  76.5 ± 0.6
S=C1O[C@H]2CO[C@@H]12>>[S-][C@@H]1O[C@H]2C=[O+][C@@H]12  69.2 ± 0.5  62.2 ± 2.1
C[C@H]1C[C@@H]2[BH2-][O+]=C[C@H]12>>C[C@H]1C[C@@H]2BOC[C@H]12  27.1 ± 0.6  -37.2 ± 0.6
CC1C=NOCC1=O>>CC1C=[NH+]OC=C1[O-]  75.5 ± 0.6  46.5 ± 0.6
CN1CCO[C@H]2C[C@]21F>>C[NH+]1C[CH-]OC2CC21F  79.5 ± 0.7  77.0 ± 0.7
C=C1CN(C)C(C)(C)C1>>C=C1[CH-]C(C)(C)[NH+](C)C1  65.0 ± 0.7  53.3 ± 0.7
CN1C=CSC1>>C[N+]1=CSC[CH-]1  60.9 ± 0.4  28.2 ± 0.4
O=C=C1N=NCC2SNN12>>O=C=C1[N-]NCC2SN=[N+]12  40.0 ± 0.7  22.9 ± 2.1
CC(=O)[C@]1(C)CNC[C@H](Br)O1>>CC(=O)C1(C)C[NH2+]C[C-](Br)O1  77.1 ± 0.8  67.9 ± 0.8
ClC1CCCN1>>ClC1C[CH-]C[NH2+]1  84.1 ± 0.4  79.7 ± 0.4